Loss of methane, calculated reaction energy and barrier (electronic energies, gas phase; products apart, ions in contact; closed-shell steps only)

(reaction energy, barrier; kcal/mol)
C=CC(C)([O-])OO | C.C=CC(=O)O[O-] | 0 ± 1 | 39 ± 1
C/N=C(/C(N)NC)N(C)C | C.C=N/C(=N/C)C(N)NC | 13 ± 1 | 73 ± 1
CC1OCN=C1ON=C=O | C.O=C=NOc1cocn1 | 12 ± 1 | 77 ± 1
C/C=C/S/C(C)=C(\C)O | C.C/C=C/[S+]=C=C(C)[O-] | 50 ± 1 | 78 ± 1
CSC1=C(O)C(C)NC1 | C.CSC1=C(O)C=NC1 | 12 ± 1 | 79 ± 2
CCC(C)(O)N(C)S | C.CCC(=O)N(C)S | -4 ± 1 | 80 ± 1
CCC(=C=N)C(C)C(C)=O | C.C=C(C#N)C(C)C(C)=O | -5 ± 1 | 82 ± 1
CC/C(=C\C(O)O)CCl | C.C=C(C=C(O)O)CCl | 12 ± 1 | 83 ± 2
CC[Si@H](C)[C@@](C)(Br)PN | C.CC[SiH](C)/C(Br)=P\N | 15 ± 1 | 84 ± 2
CC[C@H](F)[C@@](C)(F)C(C)(O)O | C.CC[C@H](F)[C@@](C)(F)C(=O)O | 0 ± 1 | 87 ± 1
C/C(O)=C(\C#N)CC[SiH3] | C.N#CC(=C=O)CC[SiH3] | 21 ± 1 | 89 ± 1
C/N=C(/C)C(C)Br | C.C=N/C(C)=C\Br | 23 ± 1 | 90 ± 1
CC(=C=CNC=O)CN | C.NCC#C/C=N/C=O | 31 ± 1 | 94 ± 1
CC1CCNC(C)(C)C1=N | C.C=C1NCCC(C)C1=N | 17 ± 1 | 102 ± 2
CCC=C=CC(C)=N | C.CCC=C=CC#N | 8 ± 1 | 102 ± 1